Easiest calculated reactions found for CC(C)/C=C\C#N, by partner (gas phase, electronic energies; relative to separate molecules; ±3 kJ/mol)

diazomethane: CC(C)[C@H]1CN=N[C@H]1C#N, barrier 61 kJ/mol, ΔE -129 kJ/mol
hydroxylamine: CC(C)C(CC#N)NO, barrier 165 kJ/mol, ΔE -86 kJ/mol
ammonia: CC(C)C(N)CC#N, barrier 179 kJ/mol, ΔE -59 kJ/mol
N,N-dimethylvinylamine: CC(C)[C@H]1C=C=NC[C@@H]1N(C)C, barrier 208 kJ/mol, ΔE +104 kJ/mol
methanol: COC(=N)/C=C\C(C)C, barrier 224 kJ/mol, ΔE -42 kJ/mol